Calculated reactions, lowest barriers found (electronic energies, gas phase; reactants and products apart; closed-shell steps only; machine-learned potential)

Reactant: CN=C=NSC.Cl[C@@]12O[C@@H]1SS2
Product: C/N=C1/N(SC)SS[C@H]2O[C@@]12Cl
Barrier: 56.0 ± 0.9 kcal/mol
Reaction energy: -28.5 ± 0.8 kcal/mol


Reactant: C=C=C(O)OCBC
Product: C=CC(=O)OCBC
Barrier: 37.0 ± 0.6 kcal/mol
Reaction energy: -43.0 ± 0.6 kcal/mol

Reactant: C=C=C(O)OCBC
Product: C=C=C=O.CBCO
Barrier: 45.9 ± 0.6 kcal/mol
Reaction energy: 14.7 ± 0.6 kcal/mol


Reactant: CCC(C)(C)/C=N/O
Product: CCC(C)(C)C#N.O
Barrier: 59.3 ± 0.6 kcal/mol
Reaction energy: -33.1 ± 0.6 kcal/mol

Reactant: CCC(C)(C)/C=N/O
Product: C=C.CC(C)=CNO
Barrier: 63.4 ± 0.6 kcal/mol
Reaction energy: 39.3 ± 0.6 kcal/mol

Reactant: CCC(C)(C)/C=N/O
Product: CCC(C)(C)C#[N+][O-].[H][H]
Barrier: 68.2 ± 0.6 kcal/mol
Reaction energy: 41.3 ± 0.6 kcal/mol

Reactant: CCC(C)(C)/C=N/O
Product: CCC(C)(C)CN=O
Barrier: 78.6 ± 0.6 kcal/mol
Reaction energy: 16.5 ± 0.6 kcal/mol


Reactant: C[C@@]1(Cl)S[C@@H](P)NC1=O
Product: C=C1SC(P)NC1=O.Cl
Barrier: 41.4 ± 0.6 kcal/mol
Reaction energy: 15.8 ± 0.6 kcal/mol

Reactant: C[C@@]1(Cl)S[C@@H](P)NC1=O
Product: C[C@@]1(Cl)S[C@@H](P)N=C1O
Barrier: 50.5 ± 0.6 kcal/mol
Reaction energy: 8.5 ± 0.6 kcal/mol

Reactant: C[C@@]1(Cl)S[C@@H](P)NC1=O
Product: CC(Cl)(SC=P)C(N)=O
Barrier: 56.1 ± 0.6 kcal/mol
Reaction energy: 8.7 ± 0.6 kcal/mol

Reactant: C[C@@]1(Cl)S[C@@H](P)NC1=O
Product: CC(S)(Cl)C(=O)NC=P
Barrier: 61.6 ± 0.6 kcal/mol
Reaction energy: 11.3 ± 0.6 kcal/mol

Reactant: C[C@@]1(Cl)S[C@@H](P)NC1=O
Product: C[C@@H](Cl)S[C@@H](P)N=C=O
Barrier: 96.7 ± 0.6 kcal/mol
Reaction energy: 11.8 ± 0.6 kcal/mol


Reactant: CS(=O)(=O)C(O)C(=O)CO
Product: CS1(=O)(O)OCC(=O)C1O
Barrier: 45.7 ± 0.7 kcal/mol
Reaction energy: 39.0 ± 0.7 kcal/mol

Reactant: CS(=O)(=O)C(O)C(=O)CO
Product: CS(=O)(O)=C(O)C(=O)CO
Barrier: 61.9 ± 0.7 kcal/mol
Reaction energy: 40.8 ± 0.7 kcal/mol

Reactant: CS(=O)(=O)C(O)C(=O)CO
Product: C=S(=O)(O)C(O)C(=O)CO
Barrier: 64.5 ± 0.7 kcal/mol
Reaction energy: 46.4 ± 0.7 kcal/mol


Reactant: C#CCC(O)C(=O)CO
Product: C=C=C.O=CC(=O)CO
Barrier: 44.2 ± 0.4 kcal/mol
Reaction energy: 20.8 ± 0.4 kcal/mol

Reactant: C#CCC(O)C(=O)CO
Product: C#CC/C(O)=C(\O)CO
Barrier: 75.8 ± 0.4 kcal/mol
Reaction energy: 10.4 ± 0.4 kcal/mol

Reactant: C#CCC(O)C(=O)CO
Product: C=C1CC(C(=O)CO)O1
Barrier: 76.9 ± 0.5 kcal/mol
Reaction energy: -6.6 ± 0.4 kcal/mol

Reactant: C#CCC(O)C(=O)CO
Product: O=C1COC=CCC1O
Barrier: 82.6 ± 0.4 kcal/mol
Reaction energy: -23.1 ± 0.4 kcal/mol

Reactant: C#CCC(O)C(=O)CO
Product: C#CC.O=CC(=O)CO
Barrier: 95.4 ± 0.4 kcal/mol
Reaction energy: 19.4 ± 0.4 kcal/mol


Reactant: O=C(CO)C(O)C(F)(F)F
Product: OC[C@@]1(O)O[C@@H]1C(F)(F)F
Barrier: 54.5 ± 0.7 kcal/mol
Reaction energy: 17.7 ± 0.7 kcal/mol

Reactant: O=C(CO)C(O)C(F)(F)F
Product: O[C@@H](C(F)(F)F)[C@]1(O)CO1
Barrier: 59.1 ± 0.7 kcal/mol
Reaction energy: 19.2 ± 0.7 kcal/mol

Reactant: O=C(CO)C(O)C(F)(F)F
Product: OC/C(O)=C(\O)C(F)(F)F
Barrier: 71.3 ± 0.7 kcal/mol
Reaction energy: 11.8 ± 0.7 kcal/mol

Reactant: O=C(CO)C(O)C(F)(F)F
Product: O/C=C(/O)C(O)C(F)(F)F
Barrier: 73.7 ± 0.7 kcal/mol
Reaction energy: 11.5 ± 0.7 kcal/mol

Reactant: O=C(CO)C(O)C(F)(F)F
Product: F.O=C(CO)C(O)=C(F)F
Barrier: 76.1 ± 0.7 kcal/mol
Reaction energy: 25.6 ± 0.7 kcal/mol

Reactant: O=C(CO)C(O)C(F)(F)F
Product: O=C(CO)C(F)C(O)(F)F
Barrier: 87.1 ± 0.7 kcal/mol
Reaction energy: 0.4 ± 0.7 kcal/mol

Reactant: O=C(CO)C(O)C(F)(F)F
Product: O=CC(=O)C(O)C(F)(F)F.[H][H]
Barrier: 98.9 ± 0.7 kcal/mol
Reaction energy: 32.4 ± 0.7 kcal/mol


Reactant: O=C(CO)C(O)F
Product: OC[C@@]1(O)O[C@@H]1F
Barrier: 48.0 ± 0.5 kcal/mol
Reaction energy: 18.7 ± 0.5 kcal/mol

Reactant: O=C(CO)C(O)F
Product: F.O=CC(=O)CO
Barrier: 50.2 ± 0.5 kcal/mol
Reaction energy: 13.2 ± 0.5 kcal/mol

Reactant: O=C(CO)C(O)F
Product: O=C(F)C(O)CO
Barrier: 54.5 ± 0.5 kcal/mol
Reaction energy: -9.3 ± 0.5 kcal/mol

Reactant: O=C(CO)C(O)F
Product: O/C=C(/O)C(O)F
Barrier: 74.4 ± 0.5 kcal/mol
Reaction energy: 10.7 ± 0.5 kcal/mol

Reactant: O=C(CO)C(O)F
Product: OC/C(O)=C(/O)F
Barrier: 80.8 ± 0.5 kcal/mol
Reaction energy: 13.6 ± 0.5 kcal/mol